Calculated reactions, lowest barriers found (gas phase, no zero-point energy; products apart; ±0.6 kcal/mol)

From C=NCC(P)(CO)[SiH2]C
* C=NC.C[SiH2]C(=P)CO, barrier 44.9 kcal/mol, reaction energy 22.2 kcal/mol
* CN1C[C@](P)(CO)[Si@H]1C, barrier 51.6 kcal/mol, reaction energy -17.1 kcal/mol
* C[SiH2]C1(CO)CNCP1, barrier 70.7 kcal/mol, reaction energy -16.8 kcal/mol
* C=NCC(=P)CO.C[SiH3], barrier 73.8 kcal/mol, reaction energy 29.1 kcal/mol
* C=NCC(=P)[SiH2]C.CO, barrier 79.2 kcal/mol, reaction energy 23.3 kcal/mol  (loss of methanol)
* C=NCC(P)[SiH2]C.C=O, barrier 88.4 kcal/mol, reaction energy 19.4 kcal/mol  (loss of formaldehyde)